[R]c1cccc(S(=O)(=O)OC)c1: calculated barriers against R (gas phase, electronic energies; closed-shell steps only; lowest routes found; machine-learned potential, ±1 kcal/mol)

R = amino: COS(=O)(=O)c1cccc(N)c1 → NC1=CC2=S(=O)(O)OCC2C=C1

barrier, kcal/mol
COS(=O)(=O)c1cccc(S(C)=O)c1 → CS(=O)C1=CC2=S(=O)(O)OCC2C=C1: 96.6
COS(=O)(=O)c1cccc(C2CO2)c1 → O=S1(O)=C2C=C(C3CO3)C=CC2CO1: 96.7
COS(=O)(=O)c1cccc(C2CC2)c1 → O=S1(O)=C2C=C(C3CC3)C=CC2CO1: 98.0
COS(=O)(=O)c1cccc(N)c1 → NC1=CC2=S(=O)(O)OCC2C=C1: 100.0
C=Cc1cccc(S(=O)(=O)OC)c1 → C=CC1=CC2=S(=O)(O)OCC2C=C1: 104.5